Calculated reaction energies (gas phase, no zero-point energy; reactants and products apart; closed-shell steps only; from a machine-learned potential)

N/C=N/CC(F)C(=O)F

| product | reaction energy (kcal/mol) |
|---|---|
| N=CNCC(F)C(=O)F | +0.9 ± 0.6 |
| C=NC(N)O/C(F)=C\F | +44.6 ± 0.6 |
| F.N/C=N/C=C/C(=O)F | +1.0 ± 0.6 |
| F.N/C=N/CC(F)=C=O | +43.2 ± 0.6 |
| N/C=N/C/C(F)=C(\O)F | +22.3 ± 0.6 |
| N/C=N/CC(F)F.[C-]#[O+] | +8.3 ± 0.6 |

COC1CNC(=N)CO1

| product | reaction energy (kcal/mol) |
|---|---|
| COC1CN=C(N)CO1 | -2.4 ± 0.6 |
| COC1CNC(N)=CO1 | +7.4 ± 0.6 |
| COC(CN)OCC#N | +9.7 ± 0.6 |
| COCC(=N)NCC=O | +4.3 ± 0.6 |
| COC1C[NH2+]C([NH-])=CO1 | +50.2 ± 0.6 |
| CO[C-]1C[NH2+]C(=N)CO1 | +82.2 ± 0.6 |
| COC(=O)CNC(C)=N | -21.8 ± 0.7 |
| COC(C=N)OCC=N | +26.0 ± 0.7 |

OB(O)CBS

| product | reaction energy (kcal/mol) |
|---|---|
| OBCB(O)S | +1.2 ± 0.4 |
| OB(O)CB=S.[H][H] | +14.5 ± 0.4 |
| C=BS.OBO | +52.9 ± 0.4 |

CC(C)=CC(=S)N=S

| product | reaction energy (kcal/mol) |
|---|---|
| CC(C)=CC1=NSS1 | -28.2 ± 2.1 |
| C=C(C)/C=C(\S)N=S | -2.8 ± 2.1 |

COC1=NC(=S)OC1

| product | reaction energy (kcal/mol) |
|---|---|
| CN1C(=O)COC1=S | -24.2 ± 0.6 |
| COC(C=O)N=C=S | +13.2 ± 0.6 |
| COc1coc(S)n1 | +8.6 ± 0.6 |
| CO/C(=C/O)N=C=S | +16.7 ± 0.6 |

N=CCC1=CN1

| product | reaction energy (kcal/mol) |
|---|---|
| C#N.C=C1CN1 | -19.6 ± 0.4 |
| [NH2+]=CCC1=C[N-]1 | +28.6 ± 0.5 |
| C=C1C=N1.C=N | +5.8 ± 0.5 |

CC#COP.NNC=C=O

| product | reaction energy (kcal/mol) |
|---|---|
| CC1=C(OP)[NH+](N)C=C1[O-] | -37.8 ± 0.7 |

CP(C)CC(N)N=O

| product | reaction energy (kcal/mol) |
|---|---|
| CP(C)CC(=[NH2+])N[O-] | -15.1 ± 0.6 |
| CP(C)/C=C/N=O.N | +16.8 ± 0.6 |
| CP(C)C/C(N)=N\O | -23.2 ± 0.6 |
| CP(C)C(CN)N=O | +3.2 ± 0.6 |

CC(N=O)S(C)=O

| product | reaction energy (kcal/mol) |
|---|---|
| C/C=N/O.C=S=O | -2.1 ± 0.5 |
| C/C(=N\[O-])[S+](C)O | +11.5 ± 0.5 |
| C/C(=N/O)S(C)=O | -17.2 ± 0.5 |
| CC([S+]=O)N(C)[O-] | +3.0 ± 2.1 |
| [CH2-][S+](O)C(C)N=O | +28.7 ± 0.5 |

CN(C)C(C[N+](=O)[O-])N=O

| product | reaction energy (kcal/mol) |
|---|---|
| C[N+](C)=C(CN([O-])O)N=O | +26.4 ± 2.1 |
| CN(C)/C(C[N+](=O)[O-])=N/O | -22.0 ± 0.7 |
| CN1CON(O)CC1N=O | +3.9 ± 0.7 |
| CN(C)C(CON=O)N=O | +2.5 ± 0.7 |

N#CC(CC(F)(F)F)N=O

| product | reaction energy (kcal/mol) |
|---|---|
| N#C/C=C/C(F)(F)F.N=O | +24.4 ± 0.7 |
| N#C/C(CC(F)(F)F)=[NH+]\[O-] | -6.7 ± 0.7 |
| N#C/C(CC(F)(F)F)=N/O | -18.2 ± 0.7 |
| F.N#CC(C=C(F)F)N=O | +30.7 ± 0.7 |

CC(C=O)N=O

| product | reaction energy (kcal/mol) |
|---|---|
| C/C=C/ON=O | +12.4 ± 0.4 |
| C/C=[N+](/[O-])C=O | -3.7 ± 0.4 |
| C=CC=O.N=O | +24.8 ± 0.4 |
| C/C(C=O)=N/O | -18.4 ± 0.4 |
| CC1=NOC1O | -4.2 ± 0.4 |